[R][SiH2]Cl with acetic acid: computed barriers for 10 substituents R (gas phase, no zero-point energy; reactants and products apart; lowest routes found; machine-learned potential, ±0.6 kcal/mol)

R = chloro: CC(=O)O.Cl[SiH2]Cl → CC(=O)O[SiH](Cl)Cl.[H][H]

| R | barrier (kcal/mol) | reaction energy (kcal/mol) |
|---|---|---|
| H | 42.9 | -17.7 |
| cyano | 45.0 | -17.3 |
| formyl | 40.8 | -18.9 |
| isopropyl | 44.9 | -18.6 |
| fluoro | 43.8 | -19.8 |
| methyl | 43.8 | -19.1 |
| trifluoromethyl | 42.4 | -16.6 |
| aminomethyl | 44.3 | -19.2 |
| chloro | 43.4 | -17.9 |
| difluoromethyl | 44.5 | -19.1 |